[R]CC(O)(O)CCO (loss of water): computed barriers against R (gas phase, no zero-point energy; lowest routes found)

R = amino: NCC(O)(O)CCO → NCC(=O)CCO.O

barrier, kcal/mol
OCCC(O)(O)CBr → O.O=C(CBr)CCO: 41.9 ± 0.6
N#CCC(O)(O)CCO → N#CCC(=O)CCO.O: 42.6 ± 0.6
CC(O)(O)CCO → CC(=O)CCO.O: 42.6 ± 0.3
O=CCC(O)(O)CCO → O.O=CCC(=O)CCO: 43.0 ± 0.4
NCC(O)(O)CCO → NCC(=O)CCO.O: 43.8 ± 0.6
COC(=O)CC(O)(O)CCO → COC(=O)CC(=O)CCO.O: 45.6 ± 0.4
OCCC(O)(O)Cc1ccco1 → O.O=C(CCO)Cc1ccco1: 46.0 ± 0.5